Loss of dimethylamine, calculated (gas phase, no zero-point energy; products apart; closed-shell steps only; from a machine-learned potential, ±0.6 kcal/mol)

(barrier, reaction energy; kcal/mol)
C/N=C(/C)N(C)C | C=C=NC.CNC | 69.5 | +31.9
CN(C)C(O)(F)CN | CNC.NCC(=O)F | 33.5 | +8.7
CN(C)C(C)(C#CO)CS | C/C(C#CO)=C\S.CNC | 59.0 | +14.8
CCCC(=N)CNC | CCCC#N.CNC | 96.1 | +6.9